Isomers, calculated energies in kJ/mol (gas phase, no zero-point energy; best shapes found; ±3 kJ/mol)

CC(Br)(C(=O)O)C(=O)F  0
C/C(Br)=C\OOC(=O)F  360
CC(Br)(C(=O)F)C1OO1  367